Isomers, calculated energies in kJ/mol (gas phase, electronic energies; best shapes found; from a machine-learned potential)

isomer,energy
F[C@@H]1S[C@@]2(F)C=C[C@@H]1C2,0
FC(=S)C1CC=C(F)C1,5 ± 3
FC1=C[C@H]([C@H](F)S)C=C1,30 ± 3
FC1=C=C[C@@H]([C@H](F)S)C1,286 ± 3

---

isomer,energy
C=NNC(O)(F)F,0
C/N=N/C(O)(F)F,10 ± 2
C=[NH+][N-]C(O)(F)F,72 ± 2

---

isomer,energy
CC#CP(O)F,0
C/C=C(\F)P=O,81 ± 2
CC(F)=C=PO,124 ± 2
CC1=C(F)P1O,138 ± 2
CC1=PC1(O)F,182 ± 2
CC1(O)P=C1F,225 ± 2
C/C([C]F)=P/O,261 ± 2

---

isomer,energy
C=CC=C=CC(C=O)C(=O)O,0
C#C/C=C/CC(C=O)C(=O)O,2 ± 2
C#CC(C=C)O/C=C\C(=O)O,92 ± 2

---

isomer,energy
COC1CC=C(C)C1,0
C/C=C(C)\C=C/OC,61 ± 1
C=C/C(C)=C\COC,75 ± 1
COCC1CC=C1C,104 ± 1

---

isomer,energy
N#CCC(C=O)C/C=C/C(=O)O,0
C=C[C@@H]1O[C@H](CCC#N)OC1=O,28 ± 4
N#CC/C=C/OC1CCOC1=O,56 ± 4
C=CC(O/C=C/CC#N)C(=O)O,89 ± 4